Isomers, calculated energies in kcal/mol (gas phase, electronic energies; best shapes found)

| isomer | energy |
|---|---|
| [OH+]=CCCc1ccccc1 | 0.0 |
| OCC[CH+]c1ccccc1 | 5.7 ± 0.4 |
| O=CCCC1=C[CH+]C=CC1 | 9.4 ± 0.4 |
| O/C=C\CC1=C[CH+]C=CC1 | 16.6 ± 0.4 |
| O/C=C/CC1=C[CH+]C=CC1 | 20.4 ± 0.5 |

| isomer | energy |
|---|---|
| C[SiH2]C1(C)C=CCC1 | 0.0 |
| C=C/C(C)=C/C[SiH2]C | 10.2 ± 0.6 |
| C=C[C@]1(C)CC[Si@@H]1C | 10.8 ± 0.6 |
| C=CC(C)(C=C)[SiH2]C | 18.6 ± 0.6 |
| C[SiH2][C@]1(C)C=C[C@H]1C | 24.2 ± 0.6 |
| C=C[C@]1(C)[C@@H](C)[Si@@H]1C | 25.8 ± 0.6 |
| C[SiH2][C@]1(C)[C@H]2CC[C@H]21 | 28.8 ± 0.6 |

| isomer | energy |
|---|---|
| CC1=CN(N)CC1N | 0.0 |
| C=C(N)C(C)/C=N/N | 0.6 ± 0.6 |
| CC(=C/CN)/C=N/N | 3.4 ± 0.6 |
| C[C@H]1C=[N+]([NH-])C[C@H]1N | 11.7 ± 0.6 |
| C[C@H]1[C@H]2CN(N)[C@@H]1N2 | 20.9 ± 0.6 |
| CC1=[C-]N([NH3+])CC1N | 68.2 ± 0.6 |

| isomer | energy |
|---|---|
| NC1CC=C([SiH2]O)O1 | 0.0 |
| N=CCCC(=O)[SiH2]O | 6.6 ± 0.6 |
| O[SiH2]C1=CCCNO1 | 37.7 ± 0.6 |

| isomer | energy |
|---|---|
| COC1=CC(CF)=COC1 | 0.0 |
| COC1=C/C(=C\F)COC1 | 1.7 ± 0.7 |
| COC1=C/C(=C/F)COC1 | 2.5 ± 0.7 |
| COC1=COCC(CF)=C1 | 5.3 ± 0.7 |
| C=C(/C=C(\C=O)OC)CF | 9.6 ± 0.7 |
| COC1=C[C@H](CF)[C@@H]2O[C@H]12 | 14.9 ± 0.7 |
| CO[C@H]1[C@@H]2OC=C(CF)[C@H]12 | 18.4 ± 0.7 |

| isomer | energy |
|---|---|
| C=CCCC=[OH+] | 0.0 |
| [CH2+]/C=C\CCO | 9.8 ± 0.3 |
| C=CC[OH+]C=C | 19.4 ± 0.2 |
| C=CC/C=C/[OH2+] | 20.2 ± 0.2 |

| isomer | energy |
|---|---|
| C=C(CO)C(=C)C(C)=S | 0.0 |
| C=C(C(C)=S)C1COC1 | 10.6 ± 0.6 |
| C=C(S)C(=C)C1COC1 | 16.2 ± 0.6 |
| C/C(=C1\CS1)C1COC1 | 20.8 ± 0.6 |

| isomer | energy |
|---|---|
| CCOC(P)(CO)C(C)=N | 0.0 |
| C=C(N)C(P)(CO)OCC | 5.0 ± 0.7 |
| CCO[C@]1(P)CO[C@@]1(C)N | 7.4 ± 0.7 |

| isomer | energy |
|---|---|
| C#CCC(OC(C)=O)P(C)C | 0.0 |
| C#CCC(OC(=C)O)P(C)C | 28.9 ± 0.8 |
| C[C@H]1OC=C=C[C@@H](P(C)C)O1 | 31.3 ± 0.8 |
| C[C@H]1OC=C=C[C@H](P(C)C)O1 | 33.0 ± 0.8 |

| isomer | energy |
|---|---|
| CC(=O)OC1C=COC(C)=C1 | 0.0 |
| C=C(/C=C/C(C)=O)OC(C)=O | 6.1 ± 0.5 |
| C#CC(CC(C)=O)OC(C)=O | 23.9 ± 0.5 |
| CC(=O)CC=C=COC(C)=O | 25.1 ± 0.5 |
| C=C1[C@H](C(C)=O)[C@H]1OC(C)=O | 28.2 ± 0.5 |
| CC(=O)OC1=C=CC(C)(O)C1 | 62.0 ± 0.5 |
| CC(=O)CC1=C=CC(C)(O)O1 | 64.0 ± 0.5 |